Calculated reactions, lowest barriers found (gas phase, electronic energies; reactants and products apart)

reaction, reaction energy, barrier (kJ/mol)
Br.N=CCCl >> NC(Br)CCl  -86 ± 2  25 ± 2
Br.N=CCCl >> CCl.N=CBr  8 ± 2  283 ± 2
Br.N=CCl >> NC(Cl)Br  -52 ± 1  46 ± 1
Br.N=CCl >> Cl.N=CBr  -4 ± 2  137 ± 1
CP(C)C=N.Cl >> CP(C)C(N)Cl  -79 ± 2  19 ± 2
CP(C)C=N.Cl >> C=N.CP(C)Cl  -42 ± 2  245 ± 2
CP(C)C=N.Cl >> CPC.N=CCl  25 ± 2  247 ± 2
CP(C)C=N.Cl >> CCl.CPC=N  56 ± 2  349 ± 2
Cl.N=C[SiH3] >> NC([SiH3])Cl  -85 ± 1  35 ± 1
Cl.N=C[SiH3] >> N=C[SiH2]Cl.[H][H]  -79 ± 1  143 ± 1
Cl.N=C[SiH3] >> C=N.[SiH3]Cl  -106 ± 1  167 ± 1
Cl.N=C[SiH3] >> N=CCl.[SiH4]  16 ± 1  251 ± 1
Cl.N=CN >> N.N=CCl  29 ± 1  137 ± 1
CC(=O)OC=N.Cl >> CC(O)(Cl)OC=N  -8 ± 2  107 ± 2
CC(=O)OC=N.Cl >> CC(=O)Cl.N=CO  9 ± 2  123 ± 2
CC(=O)OC=N.Cl >> CC(=O)OCNCl  57 ± 2  324 ± 9
Cl.N=CCCO >> NC(Cl)CCO  -65 ± 2  50 ± 2
Cl.N=CCCO >> N=C(Cl)CCO.[H][H]  47 ± 2  297 ± 2
C=N.Cl >> NCCl  -87 ± 1  47 ± 1
C=N.Cl >> N=CCl.[H][H]  48 ± 1  297 ± 1
Cl.N=CCO >> NC(Cl)CO  -77 ± 1  34 ± 2
Cl.N=CCO >> N=CCCl.O  -14 ± 2  231 ± 1
Cl.N=CCO >> CO.N=CCl  33 ± 2  296 ± 2
Cl.N=CCO >> N=C(Cl)CO.[H][H]  52 ± 2  309 ± 2
Cl.N=Cc1ccc(F)cc1 >> N/C=C1/C=CC(F)=CC1Cl  38 ± 3  45 ± 3
Cl.N=Cc1ccc(F)cc1 >> NC(Cl)c1ccc(F)cc1  -55 ± 3  52 ± 3
Cl.N=Cc1ccc(F)cc1 >> N=C[C@H]1C=C[C@](F)(Cl)C=C1  83 ± 3  201 ± 3
Cl.N=Cc1ccc(F)cc1 >> N=CC1=CCC(F)(Cl)C=C1  53 ± 3  214 ± 3
Cl.N=Cc1ccc(F)cc1 >> N=C[C@]1(Cl)C=C[C@H](F)C=C1  94 ± 3  220 ± 3
Cl.N=Cc1ccc(F)cc1 >> N=CC1=C[C@@H](Cl)[C@H](F)C=C1  79 ± 3  255 ± 3
Cl.N=Cc1ccc(C(F)(F)F)cc1 >> NC(Cl)c1ccc(C(F)(F)F)cc1  -57 ± 4  60 ± 4
Cl.N=Cc1ccc(C(F)(F)F)cc1 >> N=CC1(Cl)C=CC(C(F)(F)F)=CC1  74 ± 4  210 ± 4
Cl.N=Cc1ccc(C(F)(F)F)cc1 >> N=CC1=CC=C(C(F)(F)F)CC1Cl  49 ± 4  221 ± 4
C#N.N=COc1ccccc1 >> N=CO[C@]12C=C[C@H](C=C1)C=N2  89 ± 4  185 ± 3
C#N.N=COc1ccccc1 >> N=COC1=C[C@@H]2C=C[C@H]1C=N2  99 ± 3  188 ± 3
C#N.N=COc1ccccc1 >> N=C/N=C\Oc1ccccc1  -21 ± 3  234 ± 3